Calculated relative energies of isomers, kcal/mol (gas phase, electronic energies; best shapes found; from a machine-learned potential, ±0.5 kcal/mol)

| isomer | energy |
|---|---|
| CCCN(O)CO | 0 |
| CCCCN(O)O | 23 |
| CCCC[NH+]([O-])O | 34 |